Isomers, calculated energies in kcal/mol (gas phase, no zero-point energy; best shapes found; machine-learned potential, ±0.5 kcal/mol)

isomer,energy
C[C@@H](O)[C@]1(C)C=CC=N1,0
C/C(=C\C=C=N)C(C)O,25
C/C(=C/C=C=N)C(C)O,25
C[C@@H](O)[C@]1(C)C=C[C]N1,35
C[C@@H](O)[C@]1(C)C=C=CN1,57

isomer,energy
O=C=C(O)/C=C/O,0
O=C1[C@@H]2[C@H](O)[C@@]12O,12
O=C=CC(O)[C]O,33

isomer,energy
NC1CNC(=S)C1,0
NC1CN=C(S)C1,11
CNC(=S)CC=N,16
NC1C=C(S)NC1,19
NC1C=C([S-])[NH2+]C1,31
C=C(S)NCC=N,32
S[C@@]12C[C@@H](CN1)N2,38

isomer,energy
CC(C)(Cl)C/C=N/N,0
CC(C)(Cl)C/C=N\N,1
C[C@]1(Cl)C[C@@H](NN)C1,16

isomer,energy
CNC(=O)S[SiH3],0
NCC(=O)S[SiH3],10
OC(=S)CN[SiH3],17
OC1(S[SiH3])CN1,40

isomer,energy
C/C=C1/CCOC1CCC,0
CC[C@@]12CCO[C@@H]1C[C@@H]2C,3
C=C/C(=C/C)C(O)CCC,9
C/C=C(\C=C\CC)CCO,9